Computed reactions and their energies (gas phase, electronic energies; products apart; closed-shell steps only; from a machine-learned potential)

**C=CC1OC(CC)=CN(C)O1**
  C=CC=O.CCC(=O)/C=N/C   ΔE -109 ± 3 kJ/mol

**CC#CC(CC(C)C)(OC)OC**
  C=O.CC=C=C(CC(C)C)OC   ΔE 47 ± 2 kJ/mol
  COC(C)=C=C(CC(C)C)OC   ΔE -21 ± 2 kJ/mol
  C#CC.COC(=CC(C)C)OC   ΔE 98 ± 2 kJ/mol

**CCC/C(CC)=C(/N)O**
  CCCC(=C=O)CC.N   ΔE 59 ± 3 kJ/mol
  CCCC(CC)C(N)=O   ΔE -100 ± 3 kJ/mol
  C=C(CC)C(N)=O.CC   ΔE -12 ± 3 kJ/mol
  CCCC(=C=N)CC.O   ΔE 91 ± 3 kJ/mol
  C=C.C=C(CC)C(N)O   ΔE 127 ± 3 kJ/mol

**COC(CB(O)O)OC**
  CO.CO/C=C\B(O)O   ΔE 76 ± 3 kJ/mol
  COC(C)OC.O=BO   ΔE 115 ± 3 kJ/mol
  COC.O=CCB(O)O   ΔE 43 ± 3 kJ/mol
  COC(C)OCB(O)O   ΔE 14 ± 3 kJ/mol

**COC(C)(OC)C(F)F**
  CC(=O)C(F)F.COC   ΔE 46 ± 3 kJ/mol
  CO.COC(C)=C(F)F   ΔE 128 ± 3 kJ/mol
  C.C=O.CC(=O)C(F)F   ΔE 62 ± 3 kJ/mol
  CO[C@@]1(C)OC[C@@H]1F.F   ΔE 59 ± 3 kJ/mol
  CC(F)F.COC(C)=O   ΔE -86 ± 3 kJ/mol
  CF.COC(=CF)OC   ΔE 168 ± 3 kJ/mol

**CC/C(=C/C(O)O)CF**
  CC/C(=C/C=O)CF.O   ΔE 27 ± 3 kJ/mol
  CCC(=C/F)/C=C/O.O   ΔE 51 ± 3 kJ/mol
  CC[C@@H](CF)[C@H]1O[C@H]1O   ΔE 48 ± 3 kJ/mol
  CCC(=C=CO)CF.O   ΔE 124 ± 3 kJ/mol

**CCO/C(=C(\Br)SBr)N(C)N**
  CCOC(Br)(C(=S)Br)N(C)N   ΔE 19 ± 3 kJ/mol
  C=C.CN(N)C(=O)C(Br)SBr   ΔE 6 ± 3 kJ/mol
  CCC(Br)(SBr)C(=O)N(C)N   ΔE -104 ± 3 kJ/mol
  C=C.CN(N)/C(O)=C(/Br)SBr   ΔE 58 ± 3 kJ/mol
  CCO/C(=N\N)C(C)(Br)SBr   ΔE -57 ± 3 kJ/mol
  CCO/C(=C(/S)Br)N(N)CBr   ΔE 21 ± 3 kJ/mol

**N[SiH2]/C=C(\N)O**
  N[SiH2]/C=C(\[NH3+])[O-]   ΔE 68 ± 2 kJ/mol
  N.N[SiH2]C=C=O   ΔE 46 ± 2 kJ/mol
  N=C=C[SiH2]N.O   ΔE 98 ± 2 kJ/mol

**C=C(N)N(C)C(C)C**
  C=C([NH-])[NH+](C)C(C)C   ΔE 140 ± 2 kJ/mol
  C/N=C(/C)N.C=CC   ΔE 39 ± 2 kJ/mol
  CC(=N)N(C)C(C)C   ΔE -40 ± 2 kJ/mol
  C/N=C(\C)N.C=CC   ΔE 45 ± 2 kJ/mol
  C=C(N)NC.C=CC   ΔE 77 ± 2 kJ/mol
  CC/C(N)=N/C(C)C   ΔE -69 ± 2 kJ/mol

**COC(CP(C)C)OC**
  CO.CO/C=C/P(C)C   ΔE 70 ± 3 kJ/mol
  COC.CP(C)CC=O   ΔE 43 ± 3 kJ/mol
  C.COC(=O)CP(C)C   ΔE -90 ± 3 kJ/mol
  C=PC.COC(C)OC   ΔE 117 ± 3 kJ/mol

**C[Si@@]12N[C@@H]1CC(=S)C(=O)[C@H]2F**
  C=C(S)C(=O)[C@@H](F)[Si@@]1(C)C=N1   ΔE 81 ± 3 kJ/mol
  C[Si@@]1(N)C=CC(=S)C(=O)[C@H]1F   ΔE -151 ± 3 kJ/mol
  C[Si@@]12N[C@@H]1C=C(S)C(=O)[C@H]2F   ΔE -5 ± 3 kJ/mol
  C=[Si]1N[C@@H]2CC(=S)[C@]2(O)[C@H]1F   ΔE 89 ± 3 kJ/mol
  CC(=S)C(=O)[C@@H](F)[Si@@]1(C)C=N1   ΔE 75 ± 3 kJ/mol

**COC(CCc1ccccc1)(OC)C(F)F**
  COC1(OC)CCC2=CC(C=CC2)C1(F)F   ΔE 197 ± 5 kJ/mol